Calculated reactions, lowest barriers found (electronic energies, gas phase; machine-learned potential, ±0.09 eV)

Reactions of CC1(N=S)[C]N=CC1
* C=CN=C=C(C)N=S, Ea = 0.55 eV   energy change -2.02 eV  (ring opening)